Addition, calculated (gas phase, electronic energies; relative to separate molecules; closed-shell steps only)

(barrier, reaction energy; kJ/mol)
C=P(C)(C)C.OCc1ccc(Cl)cc1>>CP(C)(C)(C)OCc1ccc(Cl)cc1  -14 ± 4  -85 ± 4
C=CC=C.CC#CCO>>C=C=CC/C(C)=C/CO  183 ± 2  -89 ± 2
C=P.OCC(F)F>>FC(F)COCP  185 ± 2  -46 ± 2
C=C/C=C/OC.NC(=O)CO>>C=CCC(OC)OCC(N)=O  196 ± 3  -58 ± 3
C1=CCC=C1.CC(=O)OCO>>CC(=O)OCOC1C=CCC1  204 ± 2  -34 ± 2
C=CC=C.CC(C)(C)CO>>C=CCCOCC(C)(C)C  235 ± 2  -54 ± 2